Calculated reactions (gas phase, electronic energies; relative to separate molecules; closed-shell steps only)

reaction, barrier (kJ/mol)
C=C=C/C=C\O.CCN1CN1 >> C=C/C=C\[C@H](O)[C@@H]1NN1CC  210 ± 3
C=C=C/C=C\O.CCN1CN1 >> C=C(/C=C\CO)C(C)N1CN1  265 ± 9
C#C/C=C\N(C)NC=C >> C#CC(/C=N/C)CC=N  125 ± 3
C[C@H](S)[C@H]1C[C@@]1(C)F >> C[C@@H](F)C[C@H]1S[C@H]1C  276 ± 2
C[C@H](S)[C@H]1C[C@@]1(C)F >> C=C(F)CCC(C)S  332 ± 9
C[C@H](S)[C@H]1C[C@@]1(C)F >> CC1(F)CC1.CC=S  336 ± 3
C[C@H](S)[C@H]1C[C@@]1(C)F >> C.C[C@@]1(F)C[C@@H]1C=S  371 ± 9
C[C@@H]1N[C@@H](/C(O)=C2/CO2)N1 >> CC=N.N=C/C(O)=C1/CO1  204 ± 9